Calculated reactions, lowest barriers found (gas phase, electronic energies; products apart)

Start: CC/C=C/C(O)=N\C

| product | barrier (kJ/mol) | reaction energy (kJ/mol) | kind |
|---|---|---|---|
| CC/C=C/C(=O)NC | 133 ± 2 | -56 ± 2 | [1,3] hydrogen shift |
| C=N/C(O)=C\CCC | 178 ± 2 | 44 ± 2 | [1,5] hydrogen shift |
| CCC1C=C(O)N1C | 254 ± 2 | 102 ± 2 | ring closure (ring of 4) |

Start: C=CC1PN1C#CCl

| product | barrier (kJ/mol) | reaction energy (kJ/mol) | kind |
|---|---|---|---|
| ClC1=C=NPC=CC1 | 70 ± 2 | -146 ± 2 | [3,3] sigmatropic shift |
| C=C[CH-][N+](=P)C#CCl | 98 ± 2 | 52 ± 9 | ring opening |
| C=CC=[PH]=NC#CCl | 122 ± 9 | 23 ± 2 | ring opening |
| C=C=CPN=C=CCl | 155 ± 3 | -74 ± 2 |  |
| C=CC1P=[N+]1/[C-]=C/Cl | 180 ± 2 | 18 ± 2 | [1,4] hydrogen shift |
| C=CC1N=C=C(Cl)P1 | 183 ± 9 | 38 ± 9 | [1,3] shift of a group |

Start: COC(C)(C)C1=C(O)C(=O)S1

| product | barrier (kJ/mol) | reaction energy (kJ/mol) | kind |
|---|---|---|---|
| C=O.CC(C)=C1SC(=O)C1O | 199 ± 3 | 31 ± 3 | loss of formaldehyde |
| COC(C)(C)C#CO.O=C=S | 240 ± 3 | 80 ± 3 | retro-[2+2] cycloaddition |